Loss of isocyanic acid, calculated barrier and reaction energy (gas phase, electronic energies; products apart; closed-shell steps only; machine-learned potential, ±0.8 kcal/mol)

(barrier, reaction energy; kcal/mol)
CCOC1(O)OC=NO1 | CCOC(=O)O.N=C=O | 30 | -51
CC(=O)C[C@@H]1C=C[C@@H](C(N)=O)C=C1 | CC(=O)CC1C=CCC=C1.N=C=O | 85 | 17
N#CO[C@]12C[C@H]1OC=C(O)O2 | N=C=O.O=C=COC1CC1=O | 36 | 13
CCC(C)(Cl)CC(N)=O | CCC(C)(C)Cl.N=C=O | 89 | 15
NC(=O)[C@@H]1C=C[C@@H](C(F)(F)F)C=C1 | FC(F)(F)C1C=CCC=C1.N=C=O | 84 | 16
C[Si](C)(C)[C@@H]1C=C[C@@H](C(N)=O)C=C1 | C[Si](C)(C)C1C=CCC=C1.N=C=O | 86 | 17